Easiest reactions found, calculated (gas phase, no zero-point energy; reactants and products apart; closed-shell steps only)

reaction, reaction energy, barrier (kcal/mol)
CC1C(=N)SCCC1=S>>CC1=C(N)SCCC1=S  -9 ± 1  56 ± 1
CC1C(=N)SCCC1=S>>CC1C(=[NH2+])SCC=C1[S-]  +25 ± 1  59 ± 1
CC1C(=N)SCCC1=S>>CC(C#N)C(=S)CCS  +6 ± 1  60 ± 1
CC1C(=N)SCCC1=S>>CC(=C=N)C(=S)CCS  +21 ± 1  63 ± 1
CC1C(=N)SCCC1=S>>C=CC(=S)C(C)C(=N)S  +17 ± 1  68 ± 1
CC1C(=N)SCCC1=S>>CC(C=N)C(=S)CC=S  +24 ± 1  82 ± 1
COc1nn[siH][nH]1>>COc1n[nH][si-][nH+]1  -42 ± 1  15 ± 1
COc1nn[siH][nH]1>>COC1=N[SiH2]N=N1  -5 ± 1  49 ± 1
C=CC(C)(C)NC(=C)O>>CC(C)=CCCC(=N)O  -19 ± 1  32 ± 1
C=CC(C)(C)NC(=C)O>>C=CC(C)(C)[NH2+]C(=C)[O-]  +18 ± 1  37 ± 1
C=CC(C)(C)NC(=C)O>>C=CC(C)(C)NC(C)=O  -25 ± 1  42 ± 1
C=CC(C)(C)NC(=C)O>>C=CC(=C)C.CC(=N)O  +1 ± 1  45 ± 1
C=CC(C)(C)NC(=C)O>>C=C=C(C)C.CC(=N)O  +14 ± 1  60 ± 1
O=C1SOC([O-])=C=[S+]1>>O=C=C1OSC(=O)S1  -26 ± 1  11 ± 1
O=C1SOC([O-])=C=[S+]1>>O=C=[S+]OC([O-])=C=S  +15 ± 2  23 ± 2
O=C1SOC([O-])=C=[S+]1>>O=C=O.O=C=S.[C-]#[S+]  -62 ± 1  24 ± 2
CC(=O)C(N)(O)CBr>>CC(=O)C(=O)CBr.N  +14 ± 1  38 ± 1
CC(=O)C(N)(O)CBr>>CC(=O)C(=N)CBr.O  +13 ± 1  59 ± 1
CC(=O)C(N)(O)CBr>>C[C@@]1(O)N[C@]1(O)CBr  +21 ± 1  61 ± 1
CC(=O)C(N)(O)CBr>>CC(=O)/C(N)=C/Br.O  +10 ± 1  66 ± 1
CC(=O)C(N)(O)CBr>>C.N=C(O)CBr.[C-]#[O+]  +14 ± 1  86 ± 1
C=C(C)C(OC)/C(O)=C\C>>C/C=C(/O)C=C(C)C.C=O  +9 ± 1  52 ± 1
C=C(C)C(OC)/C(O)=C\C>>C=C(C)C(OC)C(=O)CC  -10 ± 1  62 ± 1
C=C(C)C(OC)/C(O)=C\C>>C#CC.CC/C(O)=C/OC  +35 ± 1  76 ± 1
C=C(C)C(OC)/C(O)=C\C>>COC1C(O)=CCC1(C)C  -15 ± 1  93 ± 1
C[C@@]12C(O)=CCN1[C@H]2CN>>CC1=C(O)CC=NC1CN  -20 ± 1  53 ± 1
C[C@@]12C(O)=CCN1[C@H]2CN>>CC1=C(O)C=CNC1CN  -20 ± 1  57 ± 1
C[C@@]12C(O)=CCN1[C@H]2CN>>C[C@@]12C(=O)CCN1[C@H]2CN  -13 ± 1  62 ± 1
C[C@@]12C(O)=CCN1[C@H]2CN>>CC1=C(O)CCN=C1CN  -23 ± 1  63 ± 1
C[C@@]12C(O)=CCN1[C@H]2CN>>C=C1C(O)=CCNC1CN  -12 ± 1  71 ± 1
C[C@@]12C(O)=CCN1[C@H]2CN>>CC1(/C=C/N)NCC=C1O  -10 ± 1  72 ± 1
C[C@@]12C(O)=CCN1[C@H]2CN>>C[C@@H]1[C@H](CN)N1CC=C=O  +15 ± 1  87 ± 1
C[C@@]12C(O)=CCN1[C@H]2CN>>C=C[C@H](O)[C@]1(C)N=C1CN  +20 ± 1  88 ± 1
CC#CC(P)(Cl)SC>>CC#CC(=[PH2]Cl)SC  +4 ± 1  31 ± 1
CC#CC(P)(Cl)SC>>CC#CC(=P)SC.Cl  +6 ± 1  32 ± 1
CC#CC(P)(Cl)SC>>C=S.CC=C=C(P)Cl  +25 ± 1  43 ± 1
CC#CC(P)(Cl)SC>>CSC(Cl)=C=C(C)P  -3 ± 1  50 ± 1
[BH3-][O+]=S(C)(=O)/C=C\O>>BOS(C)(=O)=CCO  +1 ± 1  20 ± 1
CC1=CN1CCl.CCC1OC1=O>>CC[C@@H]1C(=O)O[C@@H]2N(CCl)[C@]12C  -92 ± 1  21 ± 1
CCN1CNN=CC1S>>CC[NH+]1CNN=CC1[S-]  +15 ± 1  27 ± 1
CCN1CNN=CC1S>>C=NCC.N=N/C=C/S  +35 ± 1  54 ± 1
CCN1CNN=CC1S>>CCN1CNN[C@@H]2S[C@@H]21  +6 ± 1  62 ± 1
CC1=C(C)P(C)S1.CC1=C([SiH3])P1>>CC1=C(C)P(C)[PH]2(S1)C(C)=C2[SiH3]  -5 ± 1  24 ± 1